C[Si](C)(Cl)CCF with 11 partners: lowest computed barriers found (gas phase, no zero-point energy; reactants and products apart; closed-shell steps only)

| partner | products | barrier (kcal/mol) | reaction energy (kcal/mol) |
|---|---|---|---|
| N,N-dimethylvinylamine | C=C[Si](C)(C)Cl.CC(F)N(C)C | 48.4 ± 0.8 | -3.2 ± 0.8 |
| hydrogen fluoride | C[Si](C)(F)CCF.Cl | 28.7 ± 0.6 | -8.6 ± 0.6 |
| cyclopentadiene | C[Si](C)(Cl)[C@@H](CF)[C@@H]1C=CCC1 | 54.2 ± 0.8 | -17.4 ± 0.8 |
| 2-methoxybutadiene | CO/C(C)=C/CC[Si](C)(Cl)CCF | 54.0 ± 0.9 | -18.8 ± 0.9 |
| 1,3-butadiene | C/C=C\CC(CF)[Si](C)(C)Cl | 49.3 ± 2.1 | -20.9 ± 0.8 |
| ozone | COOO[Si](C)(Cl)CCF | 33.3 ± 2.1 | -63.0 ± 0.7 |
| hydrogen cyanide | C/C=N\[Si](C)(Cl)CCF | 67.0 ± 0.6 | -18.2 ± 0.6 |
| formonitrile oxide | C[Si](C)(CCF)O/N=C\Cl | 31.9 ± 0.7 | -22.5 ± 0.7 |
| methanethiol | C.CS[Si](C)(Cl)CCF | 56.7 ± 0.6 | -15.9 ± 0.6 |
| water | C[Si](C)(O)CCF.Cl | 24.9 ± 0.6 | 2.1 ± 0.6 |
| hydroxylamine | CCF.C[Si](C)(Cl)ON | 46.9 ± 0.6 | -25.0 ± 0.6 |